Isomers, calculated energies in kcal/mol (gas phase, electronic energies; best shapes found; from a machine-learned potential, ±0.5 kcal/mol)

| isomer | energy |
|---|---|
| C[C@H]1C[C@@H](O)[C@@H](O)CO1 | 0 |
| C[C@H]1C[C@@H](O)[C@H](CO)O1 | 6 |
| CC[C@@H]1OC[C@H](O)[C@@H]1O | 7 |
| CC[C@H]1OC[C@H](O)[C@@H]1O | 8 |
| C/C=C/[C@@H](O)[C@@H](O)CO | 16 |
| CC[C@@H]1O[C@@H](CO)[C@@H]1O | 25 |

| isomer | energy |
|---|---|
| CN(O)C1SNOC1=O | 0 |
| CN(O)C(C=O)SN=O | 20 |
| CN(O)C1=C(O)ONS1 | 24 |
| CN1O[C@@]2(O)ONS[C@H]12 | 56 |

| isomer | energy |
|---|---|
| CC/C(=C\N)C(C=O)OC | 0 |
| CO[C@H]1[C@@H](O)[C@H](C)[C@@H]1C=N | 8 |
| CO[C@@H]1/C(=C/N)[C@@H](C)[C@@H]1O | 9 |

| isomer | energy |
|---|---|
| OC(/C=C\Cl)Oc1ccccc1 | 0 |
| O=C1C=CC=C[C@@H]1[C@@H](Cl)/C=C\O | 8 |
| O=C1C=CC=C[C@@H]1[C@H](Cl)/C=C\O | 11 |
| O[C@@H]1OC2=C[C@@H]3C=C[C@H]2[C@H]1[C@@H]3Cl | 33 |
| O[C@@H]1OC2=C[C@@H]3C=C[C@H]2[C@H](Cl)[C@@H]31 | 68 |
| O[C@@H]1OC2=C[C@H]3C=C[C@@H]2[C@@H](Cl)[C@H]31 | 69 |

| isomer | energy |
|---|---|
| C[C@@H](N)[C@@](C)(Br)SS | 0 |
| CS[C@@](C)(S)[C@@H](N)Br | 4 |
| CS[C@](C)(Br)[C@@H](N)S | 7 |
| CS[C@@](S)(Br)[C@@H](C)N | 9 |

| isomer | energy |
|---|---|
| CC1=CC(O)CC1 | 0 |
| CC1C=CCOC1 | 10 |
| CC(C)=C/C=C/O | 12 |
| C=C/C=C(/C)CO | 18 |
| C=C(C)/C=C\CO | 21 |

| isomer | energy |
|---|---|
| C=CC(O)C(C)=O | 0 |
| C=CC(O)CC=O | 6 |
| C=C[C@@H](O)[C@@H]1CO1 | 29 |

| isomer | energy |
|---|---|
| C[C@@H]1C[C@@]1(F)C=S | 0 |
| C[C@@H]1C[C@]1(F)C=S | 1 |
| CCCC(F)=C=S | 4 |
| CCC1C(F)=C1S | 32 |

| isomer | energy |
|---|---|
| CC(CC(C)(S)S)S[SiH3] | 0 |
| C[C@@](S)(CS)[C@@H](S)C[SiH3] | 14 |
| CC(S)(S)CC(S)C[SiH3] | 16 |

| isomer | energy |
|---|---|
| CC(=C=C=S)CBr | 0 |
| CC1(Br)CC1=C=S | 8 |
| C=C(Br)CC#CS | 10 |
| CC1=C(C(=S)Br)C1 | 15 |
| C=C1C(=S)C1(C)Br | 16 |